Retro-[4+2] cycloaddition: 6 computed examples (gas phase, no zero-point energy; products apart; closed-shell steps only; ±3 kJ/mol)

(barrier, reaction energy; kJ/mol)
CC1(N)C=CON=C1 → C#N.C/C(N)=C\C=O: 107, -95
C#CCC1(C)OCC=C(C)S1 → C#CCC(C)=O.C=CC(C)=S: 146, 81
CC1SCNC=C1S → C/C=C(\S)C=N.C=S: 180, 153
NCC1=C=NN(P)CS1 → C=S.NCC#C/N=N/P: 185, 155
CC1SCNC=C1S → C/C=C(/S)C=N.C=S: 195, 155
C[C@H]1C=NO[C@@H](C)[C@H]1O → C/C=C/N=O.C/C=C\O: 267, 193